Calculated reaction energies (gas phase, no zero-point energy; reactants and products apart; closed-shell steps only; from a machine-learned potential, ±0.6 kcal/mol)

reactant: C1O[C@@H]1[C@H]1CO1.CNC
product: CN(C)C[C@@H](O)[C@@H]1CO1
reaction energy: -36.2 kcal/mol

reactant: COC1=CCPC(C)=N1
product: COC1=NC(C)=PCC1
reaction energy: -14.0 kcal/mol

reactant: COC1=CCPC(C)=N1
product: COC1=N[C@@H](C)P2C[C@H]12
reaction energy: -10.8 kcal/mol

reactant: COC1=CCPC(C)=N1
product: COC1=NC(C)PC=C1
reaction energy: -6.3 kcal/mol

reactant: COC1=CCPC(C)=N1
product: CO[C@@H]1[C@H]2CP=C(C)N21
reaction energy: +15.5 kcal/mol

reactant: COC1=CCPC(C)=N1
product: C=C1N=C(OC)CCP1
reaction energy: -9.3 kcal/mol

reactant: COC1=CCPC(C)=N1
product: COC1=N[C@@]2(C)P[C@H]2C1
reaction energy: -6.2 kcal/mol

reactant: F[C@@H]1[C@H]2BO[C@]1(F)SS2
product: F[C@H](C=S)[C@]1(F)OBS1
reaction energy: +11.6 kcal/mol

reactant: F[C@@H]1[C@H]2BO[C@]1(F)SS2
product: F.F[C@]12OB[C@H]1[C]SS2
reaction energy: +52.0 kcal/mol

reactant: C1=CCC=C1.O=CC1CO1
product: C1=C[C@H]2C[C@@H]1O[C@H]2[C@@H]1CO1
reaction energy: -11.1 kcal/mol

reactant: C1=CCC=C1.O=CC1CO1
product: O=C([C@@H]1C=CCC1)[C@H]1CO1
reaction energy: -25.9 kcal/mol

reactant: C1=CCC=C1.O=CC1CO1
product: O=C([C@@H]1C=CCC1)[C@@H]1CO1
reaction energy: -24.8 kcal/mol

reactant: C1=CCC=C1.O=CC1CO1
product: C1=CC(O/C=C2\CO2)CC1
reaction energy: +8.8 kcal/mol

reactant: C1=CCC=C1.O=CC1CO1
product: C1=CC(OCC2CO2)C=C1
reaction energy: -0.1 kcal/mol

reactant: C1=CCC=C1.O=CC1CO1
product: O=C[C@@]1([C@@H]2C=CCC2)CO1
reaction energy: -24.1 kcal/mol

reactant: C1=CCC=C1.O=CC1CO1
product: O=C[C@@H]1O[C@H]1[C@H]1C=CCC1
reaction energy: -23.3 kcal/mol

reactant: C1=CCC=C1.O=CC1CO1
product: O=C[C@@H]1O[C@H]1[C@@H]1C=CCC1
reaction energy: -23.4 kcal/mol

reactant: C1=CCC=C1.O=CC1CO1
product: O=C[C@@H]1OC[C@@H]2C=C[C@H]1C2
reaction energy: -38.0 kcal/mol

reactant: NC(=O)C(O)(CF)OC(=O)O
product: NC(=O)C(=O)CF.O=C(O)O
reaction energy: +11.0 kcal/mol

reactant: NC(=O)C(O)(CF)OC(=O)O
product: NC(=O)C(O)(O)CF.O=C=O
reaction energy: -4.6 kcal/mol

reactant: NC(=O)C(O)(CF)OC(=O)O
product: N=C(O)C(O)(CF)OC(=O)O
reaction energy: +15.3 kcal/mol

reactant: NC(=O)C(O)(CF)OC(=O)O
product: NC(=O)/C(O)=C\F.O=C(O)O
reaction energy: +16.4 kcal/mol

reactant: CC(=N)C(Br)[SiH](C)C
product: C/C(=C/Br)N[SiH](C)C
reaction energy: -11.5 kcal/mol

reactant: CC(=N)C(Br)[SiH](C)C
product: CC(=N)C[Si](C)(C)Br
reaction energy: -39.6 kcal/mol

reactant: CC(=N)C(Br)[SiH](C)C
product: C/C(N)=C/Br.C=[SiH]C
reaction energy: +55.5 kcal/mol

reactant: CC(=N)C(Br)[SiH](C)C
product: CC(C(=N)Br)[SiH](C)C
reaction energy: -0.8 kcal/mol

reactant: CC(=N)C(Br)[SiH](C)C
product: C=C(N)C(Br)[SiH](C)C
reaction energy: +2.9 kcal/mol

reactant: CC(=N)C(Br)[SiH](C)C
product: C/C(N)=C(\Br)[SiH](C)C
reaction energy: +1.3 kcal/mol

reactant: CC(=N)C(Br)[SiH](C)C
product: C.C[SiH](C)C(Br)C#N
reaction energy: +7.9 kcal/mol

reactant: C1CC(C2CO2)C1.F
product: OCC(F)C1CCC1
reaction energy: -25.2 kcal/mol

reactant: C1CC(C2CO2)C1.F
product: OC(CF)C1CCC1
reaction energy: -24.8 kcal/mol

reactant: C1CC(C2CO2)C1.F
product: COC(F)C1CCC1
reaction energy: -22.6 kcal/mol

reactant: C1CC(C2CO2)C1.F
product: FCOCC1CCC1
reaction energy: -19.8 kcal/mol

reactant: C1CC(C2CO2)C1.F
product: C[C@@H](CCF)[C@@H]1CO1
reaction energy: -16.4 kcal/mol

reactant: C1CC(C2CO2)C1.F
product: CC[C@@H](CF)[C@@H]1CO1
reaction energy: -16.1 kcal/mol

reactant: BO.CC(=O)OC1CO1
product: C[C@@H](OBO)O[C@H]1CO1
reaction energy: -38.1 kcal/mol

reactant: BO.CC(=O)OC1CO1
product: CC(=O)O/C=C/O[BH2-][OH2+]
reaction energy: -15.8 kcal/mol

reactant: BO.CC(=O)OC1CO1
product: BOC(C)=O.OC1CO1
reaction energy: +6.9 kcal/mol